Calculated reactions, lowest barriers found (gas phase, electronic energies; reactants and products apart; closed-shell steps only)

From CC1(CO)ONO1
→ CC(=O)CO.N=O: energy change -87 ± 2 kJ/mol; Ea = 134 ± 9 kJ/mol

From CC1[BH2-][N+](C)(C=O)C1C
→ BN(C)C=O.C/C=C/C: energy change -50 ± 3 kJ/mol; Ea = 85 ± 3 kJ/mol
→ BN(C)C(C)CC.[C-]#[O+]: energy change -79 ± 3 kJ/mol; Ea = 281 ± 3 kJ/mol
→ CC1[BH-]2C(O)[N+]2(C)C1C: energy change 28 ± 3 kJ/mol; Ea = 285 ± 3 kJ/mol

From C[C@H]1[C@@H]2SC[C@]12S
→ C=C(S)C(C)C=S: energy change -33 ± 2 kJ/mol; Ea = 157 ± 9 kJ/mol
→ C[C@H]1C=[S+]C[C@@H]1[S-]: energy change 65 ± 9 kJ/mol; Ea = 213 ± 2 kJ/mol
→ CCC1SCC1=S: energy change -61 ± 2 kJ/mol; Ea = 233 ± 2 kJ/mol
→ CC1=CC1(S)CS: energy change 82 ± 2 kJ/mol; Ea = 254 ± 9 kJ/mol
→ C=CC1(S)CSC1: energy change -24 ± 2 kJ/mol; Ea = 315 ± 2 kJ/mol

From C1=C2CC2CC1.O=C(F)S
→ FC(=S)O[C@]12CCC[C@H]1C2: energy change -191 ± 3 kJ/mol; Ea = 50 ± 3 kJ/mol
→ O[C@](F)(S)[C@H]1CCC2=C1C2: energy change 25 ± 3 kJ/mol; Ea = 205 ± 3 kJ/mol

From OC=C=CCSOO
→ O/C=C/C1CSOO1: energy change -107 ± 2 kJ/mol; Ea = 171 ± 9 kJ/mol

From C[SiH2]C(C)P.ClC1C=CCO1
→ C[SiH2][C@H](C)P[C@H]1CCO[C@@H]1Cl: energy change -111 ± 3 kJ/mol; Ea = 172 ± 3 kJ/mol
→ C[SiH2][C@H](C)P[C@@H]1CCO[C@H]1Cl: energy change -108 ± 3 kJ/mol; Ea = 186 ± 3 kJ/mol
→ C/C=C\[C@H](Cl)O[Si@@H](C)[C@H](C)P: energy change -192 ± 3 kJ/mol; Ea = 288 ± 3 kJ/mol
→ C[SiH2][C@](C)(P)[C@@H]1CCO[C@H]1Cl: energy change -96 ± 3 kJ/mol; Ea = 341 ± 3 kJ/mol